Computed activation energies (gas phase, electronic energies; relative to separate molecules; ±3 kJ/mol)

C=P.O=C=Cc1ccco1
→ O=C=C[C@]12C=C[C@H](CP1)O2: Ea = 40 kJ/mol
→ O=C1C=C2OC=CC2PC1: Ea = 42 kJ/mol
→ O=C1C=C2OC=CC2CP1: Ea = 61 kJ/mol
→ C=PC(C=O)c1ccco1: Ea = 92 kJ/mol
→ C=PC(=O)/C=C1\CC=CO1: Ea = 157 kJ/mol
→ C=PC1(C=C=O)C=CCO1: Ea = 160 kJ/mol
→ C=PC(=O)Cc1ccco1: Ea = 170 kJ/mol

C=P.O=C=CB(O)O
→ O=C1CPC1B(O)O: Ea = 103 kJ/mol
→ CPOB(O)C=C=O: Ea = 132 kJ/mol
→ OB(O)C#COCP: Ea = 188 kJ/mol
→ CPC(=C=O)B(O)O: Ea = 196 kJ/mol

C=P.O=C=Cc1ccc(F)cc1
→ O=C=CC1=C[C@H]2CP[C@@H]1C=C2F: Ea = 79 kJ/mol
→ O=C=C[C@@]12C=C[C@@](F)(C=C1)PC2: Ea = 89 kJ/mol
→ C=PC1CC(F)=CC=C1C=C=O: Ea = 200 kJ/mol

C=P.CS(=O)C=C=O
→ C[S+]1C=C([O-])CPO1: Ea = 51 kJ/mol
→ C[S+]1C=C([O-])PCO1: Ea = 85 kJ/mol
→ C=PO[S+](C)/C=C/[O-]: Ea = 107 kJ/mol

C=P.Nc1ccc(C=C=O)cc1
→ C=PC(C=O)c1ccc(N)cc1: Ea = 92 kJ/mol
→ C=PC1CC(C=C=O)=CC=C1N: Ea = 181 kJ/mol

C=P.O=C=CCF
→ CPC(=O)/C=C\F: Ea = 99 kJ/mol
→ O=C(/C=C\F)CP: Ea = 107 kJ/mol
→ CPOC#CCF: Ea = 129 kJ/mol
→ C=CC(=O)CPF: Ea = 172 kJ/mol
→ FCC#COCP: Ea = 176 kJ/mol